Computed reactant, transition state and product (gas phase, electronic energies; ±3 kJ/mol)

C[SiH2][C@](C)(O[C@@H](C)F)C(=N)N → C=COC(C)([SiH2]C)C(=N)N.F (loss of hydrogen fluoride)

26
reactant, positions in Å
C 1.35 0.24 -2.55
Si 1.19 1.38 -1.09
C -0.04 0.70 0.21
C -0.11 1.67 1.38
O 0.54 -0.57 0.57
C -0.06 -1.24 1.63
C 0.26 -2.70 1.54
F 0.47 -0.75 2.83
C -1.39 0.49 -0.46
N -2.32 1.36 -0.57
N -1.58 -0.77 -1.00
H 0.40 0.16 -3.09
H 2.10 0.60 -3.24
H 1.64 -0.76 -2.22
H 2.48 1.54 -0.40
H 0.68 2.71 -1.50
H -0.35 2.67 1.03
H -0.86 1.37 2.11
H 0.86 1.70 1.88
H -1.13 -1.03 1.67
H -0.11 -3.22 2.42
H 1.34 -2.83 1.47
H -0.21 -3.12 0.65
H -2.08 2.21 -0.07
H -0.75 -1.30 -1.20
H -2.33 -0.82 -1.66

26
transition state, 233 kJ/mol above the reactant
C 1.02 0.21 -2.79
Si 1.05 1.32 -1.30
C -0.05 0.64 0.10
C 0.08 1.53 1.33
O 0.52 -0.69 0.38
C -0.05 -1.42 1.29
C 0.55 -2.62 1.71
F 0.74 -0.64 3.13
C -1.48 0.48 -0.38
N -2.40 1.37 -0.26
N -1.77 -0.72 -0.98
H 0.03 0.18 -3.25
H 1.72 0.58 -3.55
H 1.33 -0.80 -2.53
H 2.41 1.43 -0.74
H 0.52 2.67 -1.61
H -0.11 2.57 1.05
H -0.59 1.24 2.13
H 1.09 1.46 1.72
H -1.00 -1.09 1.68
H -0.14 -3.37 2.08
H 0.91 -1.93 2.66
H 1.37 -2.98 1.10
H -2.08 2.16 0.28
H -1.02 -1.21 -1.43
H -2.65 -0.72 -1.48

26
product, 68 kJ/mol relative to the reactant
C 0.97 0.28 -2.87
Si 0.99 1.30 -1.32
C -0.13 0.53 0.03
C -0.02 1.36 1.31
O 0.44 -0.79 0.23
C -0.12 -1.54 1.21
C 0.51 -2.60 1.72
F 1.66 -0.51 3.63
C -1.55 0.43 -0.49
N -2.43 1.35 -0.43
N -1.85 -0.76 -1.11
H -0.03 0.26 -3.31
H 1.65 0.70 -3.61
H 1.28 -0.74 -2.66
H 2.35 1.37 -0.74
H 0.48 2.67 -1.55
H -0.22 2.41 1.11
H -0.72 1.02 2.07
H 0.99 1.28 1.71
H -1.11 -1.24 1.53
H 0.00 -3.21 2.45
H 1.25 -1.10 3.04
H 1.49 -2.89 1.37
H -2.09 2.14 0.11
H -1.10 -1.34 -1.42
H -2.69 -0.74 -1.67

Changing bonds at start, saddle and product (Å; atoms numbered as listed): C6–F8 1.39, 2.16, 3.17; C7–H22 1.09, 1.23, 2.13; F8–H22 2.63, 1.39, 0.93